Calculated barriers for different R in [R]C(=C)C with hydroxyborane (addition) (gas phase, electronic energies; relative to separate molecules; closed-shell steps only; lowest routes found; from a machine-learned potential, ±0.6 kcal/mol)

R = dimethylphosphino: BO.C=C(C)P(C)C → BOCC(C)P(C)C

| R | barrier (kcal/mol) | reaction energy (kcal/mol) |
|---|---|---|
| methoxycarbonyl | 55 | -12 |
| carboxymethyl | 57 | -14 |
| methoxymethyl | 58 | -14 |
| methyl | 58 | -12 |
| cyanomethyl | 60 | -13 |
| dimethylphosphino | 61 | -12 |